Computed reactant, transition state and product (gas phase, no zero-point energy; ±0.6 kcal/mol)

Oc1cc(F)ccn1 → O=C1CC(F)=CC=N1 ([1,3] hydrogen shift)

12
reactant, positions in Å
O -2.458 0.219 0.626
C -1.169 -0.027 0.301
N -0.848 -1.308 0.266
C 0.416 -1.609 -0.048
C 1.399 -0.676 -0.335
C 1.012 0.652 -0.286
C -0.277 1.014 0.032
F 1.905 1.608 -0.548
H -2.608 1.167 0.627
H 0.653 -2.665 -0.068
H 2.410 -0.957 -0.582
H -0.565 2.055 0.071

12
transition state, 69.3 kcal/mol above the reactant
O -2.471 0.168 0.290
C -1.249 -0.142 0.469
N -0.795 -1.388 0.642
C 0.394 -1.588 0.108
C 1.196 -0.604 -0.527
C 0.817 0.703 -0.388
C -0.417 1.037 0.222
F 1.639 1.680 -0.752
H -1.744 1.226 -0.175
H 0.784 -2.596 0.182
H 2.147 -0.864 -0.965
H -0.428 1.843 0.950

12
product, 18.8 kcal/mol relative to the reactant
O -2.624 -0.032 0.511
C -1.430 -0.162 0.432
N -0.833 -1.433 0.614
C 0.362 -1.591 0.162
C 1.201 -0.581 -0.476
C 0.758 0.674 -0.444
C -0.539 1.044 0.162
F 1.469 1.688 -0.933
H -1.085 1.739 -0.472
H 0.792 -2.580 0.281
H 2.159 -0.845 -0.894
H -0.359 1.556 1.113

Bond lengths, start to saddle to product (Å; atoms in order): O1-H9 0.96, 1.36, 2.54; C7-H9 2.41, 1.40, 1.09